Loss of methanol, calculated (gas phase, no zero-point energy; products apart; closed-shell steps only; ±2 kJ/mol)

barrier, reaction energy in kJ/mol
COCC(Cl)C=O | C=C(Cl)C=O.CO | 240 | +56
C#CC1=CCCC1OC | C#CC1=CCC=C1.CO | 261 | +55
COC(C)(C)C1(O)CO1 | C=C(C)C1(O)CO1.CO | 294 | +80
C=C(N)C/C(=C/C)OC | C=C(N)C=C=CC.CO | 321 | +116
COC(C)(C)C(C)C(=O)Br | C=C(C)C(C)C(=O)Br.CO | 284 | +70
COC1(C)N(C)N1C | C=C1N(C)N1C.CO | 338 | +124